Easiest reactions found, calculated (gas phase, electronic energies; reactants and products apart; closed-shell steps only; ±3 kJ/mol)

Reactions of C=C[C@@]1(N)CC[C@@H](O)O1

| product | barrier (kJ/mol) | reaction energy (kJ/mol) | kind |
|---|---|---|---|
| C=CC(N)(O)CCC=O | 190 | 37 |  |
| C=CC(=N)CCC(O)O | 234 | 37 |  |

---

Reactions of C#CC1=CCC1.C=C(Cl)OCC

| product | barrier (kJ/mol) | reaction energy (kJ/mol) | kind |
|---|---|---|---|
| CCO[C@@]1(Cl)CC=C=C2CC[C@@H]21 | 135 | -72 | [4+2] cycloaddition |
| CCO[C@@]1(Cl)C=C=C2CC[C@H]2C1 | 151 | -105 | [4+2] cycloaddition |

---

Reactions of CCC(=O)C(C)(N)C#N

| product | barrier (kJ/mol) | reaction energy (kJ/mol) | kind |
|---|---|---|---|
| CC[C@@]1(O)N[C@]1(C)C#N | 267 | 80 |  |
| C/C=C(/O)C(C)(N)C#N | 304 | 47 | [1,3] hydrogen shift |
| CC(N)=C=N.CC=C=O | 314 | 237 |  |
| C[C@@H](C=O)[C@](C)(N)C#N | 315 | 16 |  |
| C=C(N)C#N.CCC=O | 324 | 105 |  |
| C=C(C#N)C(=O)CC.N | 340 | 62 | loss of ammonia |

---

Reactions of C=C/C(=N\CCl)OC

| product | barrier (kJ/mol) | reaction energy (kJ/mol) | kind |
|---|---|---|---|
| C=N/C(=C\CCl)OC | 141 | 32 | [1,5] shift of a group |
| C=CC(Cl)(N=C)OC | 152 | 50 | [1,3] shift of a group |
| C/C=C(\N=C\Cl)OC | 166 | 15 | [1,5] hydrogen shift |
| C/C=C(\N=C/Cl)OC | 170 | 27 | [1,5] hydrogen shift |
| C=C=C(N=C)OC.Cl | 220 | 178 | loss of hydrogen chloride |